Computed activation energies (gas phase, electronic energies; relative to separate molecules; closed-shell steps only; machine-learned potential)

Start: CS[C@]1(F)C[C@H]1C
  CC/C=C(\F)SC   barrier 66.5 ± 2.1 kcal/mol
  C/C=C(\CF)SC   barrier 67.3 ± 2.1 kcal/mol
  C=CCC(F)SC   barrier 69.9 ± 2.1 kcal/mol
  C=CC(C)(F)SC   barrier 73.5 ± 0.5 kcal/mol
  CCC(C)C(F)=S   barrier 79.7 ± 2.1 kcal/mol
  CC1CC1=S.CF   barrier 89.3 ± 0.6 kcal/mol
  CC(C)C1(F)CS1   barrier 93.4 ± 2.1 kcal/mol


Start: C#CC(C)C(=O)CP
  C#C[C@H](C)[C@]1(O)CP1   barrier 51.3 ± 0.6 kcal/mol
  CC1C=CPCC1=O   barrier 58.0 ± 2.1 kcal/mol
  CC1=C=COC1CP   barrier 64.9 ± 0.6 kcal/mol
  C=C=CC.O=C=CP   barrier 65.4 ± 0.6 kcal/mol
  C#C/C(C)=C(/O)CP   barrier 66.6 ± 0.6 kcal/mol
  C#CC(C)C=O.C=P   barrier 71.2 ± 2.1 kcal/mol


Start: C[C@H]1C[C@@H](C)[C@]12OCCN2C
  C=C(C)C1(CC)OCCN1C   barrier 76.5 ± 2.2 kcal/mol


Start: CCC(N)(O)O.N/C(F)=C(/N)S
  CCC(N)(O)O.NC(=S)C(N)F   barrier 19.3 ± 0.8 kcal/mol
  CCC(O)(O)N[C@](N)(S)[C@@H](N)F   barrier 53.5 ± 0.8 kcal/mol